Calculated reactions (gas phase, no zero-point energy; reactants and products apart; closed-shell steps only; machine-learned potential)

reactant: C[S:1][CH2:2][F:3]
product: C[S+:1]([CH2-:2])[F:3]
bonds: broken C2–F3; formed S1–F3
barrier: 271 ± 1 kJ/mol
reaction energy: 131 ± 1 kJ/mol

reactant: F[CH2:1][S:2][CH3:3]
product: F[CH3:1].[S:2]=[CH2:3]
bonds: broken C1–S2, C3–H4; formed C1–H4
barrier: 317 ± 1 kJ/mol
reaction energy: 115 ± 1 kJ/mol

reactant: F[CH2:3][S:2][CH3:1]
product: F[CH2:3][CH2:1][SH:2]
bonds: broken C1–H4, S2–C3; formed C1–C3, S2–H4
barrier: 459 ± 1 kJ/mol
reaction energy: -7 ± 1 kJ/mol

---

reactant: [CH2:1]([SH:2])[F:3]
product: [CH2:1]=[S:2].[FH:3]
bonds: broken C1–F3, S2–H4; formed F3–H4
barrier: 212 ± 1 kJ/mol
reaction energy: 59 ± 1 kJ/mol

reactant: [CH2:1]([SH:2])[F:3]
product: [CH2-:1][SH+:2][F:3]
bonds: broken C1–F3; formed S2–F3
barrier: 277 ± 1 kJ/mol
reaction energy: 156 ± 1 kJ/mol

reactant: F[CH2:1][SH:2]
product: F[CH:1]=[S:2].[H:3][H:4]
bonds: broken C1–H3, S2–H4; formed H3–H4
barrier: 363 ± 1 kJ/mol
reaction energy: 127 ± 1 kJ/mol

---

reactant: C(C=[CH2:3])=[CH2:2].O[CH2:1]CCF
product: O[CH:1](CCF)[CH2:3]/C=C\[CH3:2]
bonds: broken C1–H4; formed C1–C3, H4–C2
barrier: 220 ± 9 kJ/mol
reaction energy: -99 ± 3 kJ/mol

reactant: C=C[CH:2]=[CH2:3].OC[CH2:1]CF
product: C=C[C@H:2]([C@@H:1](CO)CF)[CH3:3]
bonds: broken C1–H4; formed C1–C2, H4–C3
barrier: 240 ± 9 kJ/mol
reaction energy: -81 ± 3 kJ/mol

reactant: C(C=[CH2:3])=[CH2:2].FCCC[OH:1]
product: FCCC[O:1][CH2:3]/C=C/[CH3:2]
bonds: broken O1–H4; formed O1–C3, H4–C2
barrier: 298 ± 3 kJ/mol
reaction energy: -60 ± 3 kJ/mol

reactant: C=C[CH:4]=[CH2:3].OCC[CH2:1][F:2]
product: C=C[CH:4]([CH2:1]CCO)[CH2:3][F:2]
bonds: broken C1–F2; formed C1–C4, F2–C3
barrier: 317 ± 3 kJ/mol
reaction energy: -82 ± 3 kJ/mol